Substitution at carbon, calculated (electronic energies, gas phase; relative to the pair in contact; products in contact)

reaction energy in kcal/mol
N#CCCBr.[O-]O | N#CCCOO.[Br-] | -44.0 ± 0.6
BrCc1ccncc1.C[O-] | COCc1ccncc1.[Br-] | -47.6 ± 0.8
C[S-].FC(F)(F)OCBr | CSCOC(F)(F)F.[Br-] | -37.8 ± 0.7
BrCBr.C[S-] | CSCBr.[Br-] | -41.0 ± 0.4
C=C[O-].O=[N+]([O-])CBr | O=CCC[N+](=O)[O-].[Br-] | -55.4 ± 0.8
N#Cc1ccc(CBr)cc1.O=N[O-] | N#Cc1ccc(CON=O)cc1.[Br-] | -12.5 ± 0.9
BrCc1ccco1.[CH2-]C#N | C=C=NCc1ccco1.[Br-] | -23.1 ± 0.8
CC(=O)[O-].CSCBr | CSCOC(C)=O.[Br-] | -15.5 ± 0.6
CS(=O)CBr.[CH2-]C#N | CS(=O)CCC#N.[Br-] | -63.0 ± 0.6
BrCc1cccs1.[Cl-] | ClCc1cccs1.[Br-] | -5.5 ± 0.6
CS(=O)CBr.[OH-] | CS(=O)CO.[Br-] | -49.8 ± 0.6
C=C[O-].CP(C)CBr | C=COCP(C)C.[Br-] | -26.5 ± 0.7
CC(C)CBr.[Cl-] | CC(C)CCl.[Br-] | -6.0 ± 0.5
NC(=O)CBr.[Cl-] | NC(=O)CCl.[Br-] | -4.6 ± 0.5
C[S-].N#CCBr | CSC#N.[CH2-]Br | +40.0 ± 0.5